Calculated relative energies of isomers, kcal/mol (gas phase, electronic energies; best shapes found; ±0.4 kcal/mol)

isomer,energy
N=C(N)C(N)=O,0.0
N=C(N)C(=N)O,16.0
N=C1NC1(N)O,58.1